Computed reactant, transition state and product (electronic energies, gas phase; machine-learned potential, ±0.8 kcal/mol)

CC1=C=C[C@@H]2C=NO[C@@]1(C)O2 → CC#C/C=C\C=N/OC(C)=O

Reactant (Å):
C -1.788 -0.247 -1.399
C -0.478 -0.547 -0.746
C -0.045 -1.709 -0.286
C 0.730 -1.995 0.756
C 0.882 -0.726 1.568
C -0.381 -0.137 2.110
N -1.003 0.880 1.643
O -0.494 1.463 0.474
C 0.418 0.637 -0.260
C 1.025 1.497 -1.329
O 1.424 0.214 0.613
H -2.296 0.565 -0.883
H -1.636 0.060 -2.435
H -2.419 -1.131 -1.397
H 1.479 -2.773 0.796
H 1.629 -0.812 2.353
H -0.820 -0.550 3.009
H 0.241 1.897 -1.969
H 1.706 0.895 -1.926
H 1.569 2.320 -0.871

Transition state (Å), 23.1 kcal/mol above it:
C -1.716 -0.229 -1.680
C -0.593 -0.716 -0.860
C -0.112 -1.647 -0.173
C 0.719 -2.004 0.851
C 0.837 -0.944 1.765
C -0.334 -0.188 2.267
N -0.958 0.824 1.786
O -0.555 1.361 0.565
C 0.549 0.785 -0.063
C 0.926 1.536 -1.304
O 1.484 0.360 0.684
H -2.166 0.644 -1.210
H -1.378 0.055 -2.677
H -2.474 -1.002 -1.781
H 1.518 -2.718 0.732
H 1.644 -0.994 2.488
H -0.734 -0.492 3.227
H 0.047 1.798 -1.886
H 1.596 0.920 -1.897
H 1.441 2.451 -1.015

Product (Å), at -22.8 kcal/mol:
C -2.662 -0.904 -1.929
C -1.535 -1.232 -1.067
C -0.603 -1.471 -0.334
C 0.496 -1.761 0.517
C 0.740 -1.159 1.694
C -0.086 -0.118 2.316
N -0.455 1.020 1.870
O 0.004 1.264 0.537
C 1.322 1.577 0.444
C 1.667 1.902 -0.979
O 2.092 1.562 1.365
H -3.167 -0.009 -1.572
H -2.326 -0.726 -2.950
H -3.383 -1.720 -1.949
H 1.170 -2.545 0.196
H 1.581 -1.496 2.286
H -0.428 -0.288 3.333
H 0.779 2.085 -1.574
H 2.209 1.054 -1.395
H 2.325 2.765 -0.991

Changing bonds at start, saddle and product (Å; atoms numbered as listed): C2–C9 1.56, 2.05, 4.28; C5–O11 1.44, 1.81, 3.06